Calculated reactions (gas phase, electronic energies; closed-shell steps only)

F[C@@H]1N2C[C@@]12Cl

| product | barrier (kcal/mol) | kind |
|---|---|---|
| C=N/C(Cl)=C/F | 35.8 ± 0.5 |  |
| C=C(Cl)/N=C\F | 41.0 ± 0.5 |  |
| FC1=NCC1Cl | 56.1 ± 0.4 |  |
| F[C@@H]1N=C[C@@H]1Cl | 62.7 ± 2.0 |  |
| FCC1(Cl)C=N1 | 71.3 ± 0.4 |  |

CC[C@@](CN)(CO)[C@H](C)F

| product | barrier (kcal/mol) | kind |
|---|---|---|
| C=CC(CC)(CN)CO.F | 59.5 ± 0.7 | loss of hydrogen fluoride |

CN(F)C(=C=S)OC#N

| product | barrier (kcal/mol) | kind |
|---|---|---|
| CN(F)C#CSN=C=O | 15.5 ± 0.6 | [3,3] sigmatropic shift |
| C/N=C(/OC#N)C(F)=S | 23.4 ± 0.7 | [1,3] shift of a group |
| C/N=C(\OC#N)C(F)=S | 24.5 ± 0.6 | [1,3] shift of a group |